Calculated start, saddle point and product (gas phase, electronic energies; ±0.6 kcal/mol)

C=CCC1CC1 → C=CCC(=C)C

Reactant (Å):
C -1.3 -0.2 2.2
C -0.4 -0.9 1.4
C -0.4 -0.9 -0.1
C 0.8 -0.2 -0.6
C 0.7 0.4 -2.0
C 0.8 1.3 -0.8
H -2.1 0.3 1.8
H -1.2 -0.2 3.3
H 0.4 -1.4 1.9
H -1.3 -0.4 -0.4
H -0.5 -1.9 -0.4
H 1.7 -0.6 -0.4
H 1.5 0.4 -2.7
H -0.3 0.4 -2.5
H -0.2 1.8 -0.5
H 1.7 1.9 -0.6

Transition state (Å), 69.9 kcal/mol above it:
C -1.5 -0.5 2.1
C -0.4 -0.8 1.3
C -0.5 -0.7 -0.2
C 0.5 0.3 -0.8
C 0.9 0.0 -2.2
C 0.5 1.6 -0.2
H -2.4 -0.2 1.7
H -1.4 -0.6 3.2
H 0.5 -1.0 1.7
H -1.5 -0.5 -0.5
H -0.2 -1.7 -0.6
H 1.6 -0.0 -0.6
H 1.0 -1.0 -2.5
H 1.5 0.7 -2.7
H 0.1 1.8 0.8
H 1.1 2.4 -0.6

Product (Å), at -8.9 kcal/mol:
C -1.8 -0.5 2.0
C -0.5 -0.6 1.5
C -0.2 -0.8 0.0
C 0.5 0.4 -0.6
C 1.1 0.1 -2.0
C 0.7 1.5 -0.1
H -2.6 -0.7 1.3
H -1.9 -0.4 3.0
H 0.3 -0.4 2.1
H -1.1 -1.0 -0.5
H 0.4 -1.7 -0.1
H 1.7 -0.8 -2.0
H 0.2 -0.2 -2.7
H 1.6 0.9 -2.5
H 0.3 1.8 0.9
H 1.2 2.3 -0.6

Changing bonds at start, saddle and product (Å; atoms numbered as listed): C4–H12 1.08, 1.16, 2.14; C5–C6 1.51, 2.57, 2.48; C5–H12 2.21, 1.69, 1.09


O=C(O)[C@@H]1C[C@@]1(F)S → OC(O)=CCC(F)=S

Reactant (Å):
O 1.4 1.9 0.8
C 1.2 0.8 0.4
O 2.1 0.1 -0.2
C -0.1 0.1 0.6
C -0.3 -1.3 0.3
C -0.9 -0.3 -0.6
F -0.2 -0.2 -1.8
S -2.6 -0.2 -0.7
H 2.9 0.6 -0.3
H -0.7 0.6 1.4
H 0.6 -1.8 -0.0
H -0.9 -1.9 1.0
H -2.6 1.1 -0.8

Transition state (Å), 43.5 kcal/mol above it:
O 0.2 1.9 0.2
C 0.8 0.8 0.3
O 2.0 0.6 -0.2
C 0.1 -0.3 0.9
C -0.3 -1.6 0.3
C -0.8 -0.6 -0.6
F 0.0 -0.6 -1.7
S -2.1 0.5 -0.7
H 2.2 1.4 -0.8
H -0.7 0.1 1.5
H 0.5 -2.2 -0.1
H -1.0 -2.1 1.0
H -0.9 1.6 -0.2

Product (Å), at +6.8 kcal/mol:
O 1.4 1.9 1.0
C 1.0 0.7 0.5
O 2.0 0.1 -0.1
C -0.2 0.2 0.6
C -0.6 -1.1 -0.0
C -1.5 -0.9 -1.2
F -0.8 -0.3 -2.2
S -3.0 -1.3 -1.4
H 2.8 0.6 -0.1
H -1.0 0.8 1.1
H 0.3 -1.6 -0.3
H -1.1 -1.7 0.7
H 0.7 2.3 1.4

Changing bonds at start, saddle and product (Å; atoms numbered as listed): C4–C6 1.51, 1.73, 2.47; S8–H13 1.34, 1.75, 5.88; O1–H13 4.46, 1.19, 0.96